Calculated reactions, lowest barriers found (electronic energies, gas phase; products apart; closed-shell steps only)

reaction, barrier, reaction energy (kcal/mol)
C=C1CCCN=N1 >> C=C1CCC=[NH+][N-]1  57.5 ± 0.5  7.6 ± 0.5
C=C1CCCN=N1 >> CC1=NN=CCC1  58.3 ± 0.6  -11.7 ± 0.5
C=C1CCCN=N1 >> C1CC2=NN(C1)C2  76.2 ± 0.6  56.5 ± 0.5
C=C1CCCN=N1 >> C1CC2CC2=NN1  79.0 ± 2.1  25.2 ± 0.5
C=C1CCCN=N1 >> C=C=N/N=C\CC  114.2 ± 0.6  18.6 ± 0.5
C#C/C(CCC)=C(\C)OC >> C=C=C(CCC)C(=C)OC  50.6 ± 0.4  -0.2 ± 0.4
C#C/C(CCC)=C(\C)OC >> C#CC(=C=C)CCC.CO  80.7 ± 0.4  34.3 ± 0.4
C#C/C(CCC)=C(\C)OC >> C=C1CCC/C1=C(/C)OC  84.8 ± 0.4  -25.4 ± 0.4